Isomers, calculated energies in kJ/mol (gas phase, no zero-point energy; best shapes found; machine-learned potential)

isomer,energy
C=CC(=C)C1=CC(Br)OC1,0
BrC1C=C(C2=CCC2)CO1,25 ± 3
BrC1C/C(=C2\C=CC2)CO1,48 ± 3
C=C(C1=CCC1)[C@@H]1O[C@H]1Br,129 ± 3

---

isomer,energy
CCCC(=O)F,0
CCC(=O)CF,73 ± 2
CCC(F)C=O,88 ± 2
C/C=C/C(O)F,93 ± 2
C/C=C\C(O)F,101 ± 2
CC[C@@H]1O[C@H]1F,153 ± 2

---

isomer,energy
C[C@H]1C[C@@H]2CC[C@H]1O2,0
C[C@@H]1C=CC[C@H](O)C1,10 ± 1
C/C=C\C(C)CC=O,61 ± 1
CC(C)/C=C\CC=O,64 ± 1
C=CCC(C)CC=O,66 ± 1

---

isomer,energy
CO/C(C)=N/C(=O)C#N,0
COC1CN=C(C#N)O1,39 ± 3
COC1COC(C#N)=N1,57 ± 3
COC/C=N\C(=O)C#N,96 ± 3
CO/C(CO)=N/[C]C#N,247 ± 3

---

isomer,energy
N#C/C=C\C1(O)CO1,0
N#C[C@@H]1[C@@H]2OC[C@]12O,76 ± 2
CO[C@@H]1C(=O)[C@@H]1C#N,85 ± 2

---

isomer,energy
CC1=CCN([Si](C)(C)F)C1,0
C/C=C(C)\C=N\[Si](C)(C)F,21 ± 3
C=CC(C)/C=N\[Si](C)(C)F,56 ± 3
C=CC1(C)CN1[Si](C)(C)F,92 ± 3
C=C=C(C)CN[Si](C)(C)F,97 ± 3
C=C[C-](C)[N+](=C)[Si](C)(C)F,195 ± 3
C=CC1(C)[CH-][NH+]1[Si](C)(C)F,319 ± 3